Computed reactions, easiest found (gas phase, electronic energies; relative to the pair in contact; products in contact; ±0.7 kcal/mol)

reaction, barrier, reaction energy (kcal/mol)
CC(=O)[O-].CS(=O)CC(=O)Cl >> CC(=O)O.CS(=O)/C=C(\[O-])Cl  4  -8
CC(=O)[O-].CS(=O)CC(=O)Cl >> CC(=O)OC(=O)CS(C)=O.[Cl-]  6  -15
C[C+](C)C.O=C(Cl)Cc1ccc(F)cc1 >> CC(C)(C)C1C=C(CC(=O)Cl)[CH+]C=C1F  4  +3
O=C(Cl)CBr.O=[N+]=O >> O=[N+](O)O/C(Cl)=C/Br  54  +36
O=C(Cl)CCCl.O=[N+]=O >> O=[N+]([O-])Cl.[O+]#CCCCl  12  +8
O=C(Cl)CCCl.O=[N+]=O >> O=[N+](O)O/C(Cl)=C\CCl  55  +34
CC#[O+].O=C(Cl)CO >> CC(=O)OC(Cl)C=[OH+]  32  +14
CC#[O+].O=C(Cl)CO >> C=C=O.O=C(Cl)C[OH2+]  33  +24
CC#[O+].O=C(Cl)CO >> CC(=[OH+])OCC(=O)Cl  36  -11
O=C(Cl)CCCl.[N-]=[N+]=[N-] >> [Cl-].[N-]=[N+]=NC(=O)CCCl  7  -14
O=C(Cl)Cc1ccc([N+](=O)[O-])cc1.[Br-] >> O=C(Br)Cc1ccc([N+](=O)[O-])cc1.[Cl-]  13  +13
O=C(Cl)Cc1ccc([N+](=O)[O-])cc1.[Br-] >> C=C=O.O=[N+]([O-])c1ccc(Br)cc1.[Cl-]  58  +39
Cc1ccc(CC(=O)Cl)cc1.[Cl-] >> Cc1ccc(CCl)cc1.[C-]#[O+].[Cl-]  42  +11
Cc1ccc(CC(=O)Cl)cc1.[Cl-] >> C=C=O.Cc1ccc(Cl)cc1.[Cl-]  64  +28